[1,3] hydrogen shift: 6 computed examples (gas phase, electronic energies; closed-shell steps only; machine-learned potential)

reaction energy, barrier in kcal/mol
CN(N)C1(CN)CO1 → C[NH+](N)C1(CN)[CH-]O1: +54 ± 1, 68 ± 1
CC1N=C(C(C)C)CN1 → CC(C)=C1CNC(C)N1: +7 ± 1, 82 ± 1
CC(S)N1COC1=O → CC([S-])[NH+]1COC1=O: +37 ± 1, 45 ± 1
C=C(O)C(C)C(C)(C)NN → CC(=O)C(C)C(C)(C)NN: -12 ± 1, 56 ± 1
CC1(C)CN=C1S → CC1(C)CNC1=S: -14 ± 1, 35 ± 1
CS/C=C1\CN(CBr)CN1O → C/[S+]=C/C1CN(CBr)CN1[O-]: +38 ± 2, 77 ± 2